Computed reactions, easiest found (electronic energies, gas phase; reactants and products apart; closed-shell steps only)

reaction, barrier, reaction energy (kJ/mol)
C/C=C(C)/C(C)=C/CC -> CC[C@H]1C(C)=C(C)[C@@H]1C | 170 ± 2 | 15 ± 2
C/C=C(C)/C(C)=C/CC -> C=C/C(C)=C(/C)CCC | 305 ± 2 | 6 ± 2
C/C=C(/C#N)OC1CS1 -> C=C(S)O/C(C#N)=C\C | 248 ± 9 | 6 ± 3
C/C=C(/C#N)OC1CS1 -> C1=CS1.CCC(=O)C#N | 287 ± 3 | 180 ± 3
C/C=C(/C#N)OC1CS1 -> CC=C=C=N.O=C1CS1 | 328 ± 3 | 189 ± 3
CP1CC=CC1.FC1NNSS1 -> CP1CC[C@H](N2NSS[C@H]2F)C1 | 251 ± 4 | -76 ± 4
C[C@@]1(F)O[C@H](/C=C/O)O1 -> CC(=O)F.O=C/C=C/O | 130 ± 3 | -40 ± 3
C[C@@]1(F)O[C@H](/C=C/O)O1 -> C=C1OC(/C=C/O)O1.F | 191 ± 3 | 111 ± 3
C=CC/N=N/CCO -> C=CCNN=C.C=O | 149 ± 2 | 92 ± 2
C=CC/N=N/CCO -> C=C/C=N/NCCO | 253 ± 2 | -20 ± 2
C=CC/N=N/CCO -> OCCN1CCC=N1 | 266 ± 2 | -90 ± 2
C=CC/N=N/CCO -> C=CC/N=N/C=C.O | 278 ± 2 | 50 ± 2
CCC(C)C(C)(C)C=N -> C=CCC.CC(C)=CN | 237 ± 3 | 102 ± 3
CCC(C)C(C)(C)C=N -> C[C@H]1CC[C@H](N)C1(C)C | 359 ± 3 | -52 ± 3
CCC(C)C(C)(C)C=N -> C#N.CCC(C)C(C)C | 414 ± 9 | 39 ± 3
C=COC1N/C1=N\O -> CC=O.O/N=C1C=N/1 | 174 ± 2 | 62 ± 2
C=COC1N/C1=N\O -> C=CO/C=N/C#N.O | 184 ± 2 | -249 ± 2
C=COC1N/C1=N\O -> ON1CCOC2N=C21 | 228 ± 2 | 0 ± 2
C=COC1N/C1=N\O -> C=CO.O/N=C1C=N/1 | 243 ± 2 | 100 ± 2
O=C(O)/C=C/c1ccc(Cl)cc1 -> C=Cc1ccc(Cl)cc1.O=C=O | 292 ± 4 | -7 ± 4
OC[C@]1(NO)C(Cl)=C2OC[C@H]21 -> C=CC(CO)(NO)C(Cl)=C=O | 68 ± 3 | -193 ± 3
OC[C@]1(NO)C(Cl)=C2OC[C@H]21 -> OC/C(NO)=C(\Cl)C1=CCO1 | 95 ± 3 | -146 ± 3
OC[C@]1(NO)C(Cl)=C2OC[C@H]21 -> ON[C@@]12CO[C@]1(Cl)[C@H]1OC[C@H]12 | 244 ± 3 | -109 ± 3
CC1(O)OCPO1 -> CC(=O)OCPO | 150 ± 2 | -40 ± 2
CC1(O)OCPO1 -> CC(=O)OPCO | 161 ± 2 | -18 ± 2
CC1(O)OCPO1 -> C=[PH+][O-].CC(=O)O | 185 ± 2 | 40 ± 2
CC1(O)OCPO1 -> C=C(O)OCPO | 189 ± 2 | 82 ± 2
CC1(O)OCPO1 -> C=POC(C)(O)O | 262 ± 2 | 17 ± 2
CC1(O)OCPO1 -> C=C(O)OPCO | 266 ± 2 | 97 ± 2
C#CCCS(=O)(=O)O -> C#CCC=S(=O)=O.O | 300 ± 2 | 181 ± 2
C#CCCS(=O)(=O)O -> C#CCC=S(=O)(O)O | 308 ± 2 | 214 ± 2
C#CCCS(=O)(=O)O -> C=C=COS(=C)(=O)O | 340 ± 2 | 255 ± 2
C#CCCS(=O)(=O)O -> O=[SH](=O)CC=C=CO | 500 ± 3 | 88 ± 2
C=CNC1CC(C)=C1S -> C[C@H]1N[C@@H]2C[C@@]1(C)C2=S | 170 ± 3 | -37 ± 3
C=CNC1CC(C)=C1S -> CC1(CC=N)CC=C1S | 176 ± 3 | -15 ± 3
C=CNC1CC(C)=C1S -> CC1=C[C@H]2NCC[C@@]12S | 221 ± 9 | -56 ± 3
C=CNC1CC(C)=C1S -> CC1=C[C@H]2N[C@@H](C)[C@@]12S | 240 ± 3 | 38 ± 3
C=CNC1CC(C)=C1S -> C=CN1[C@H]2C[C@H](C)[C@]21S | 313 ± 3 | 74 ± 3